Calculated reaction path (gas phase, no zero-point energy; ±2 kJ/mol)

CC=C=NCC(=N)F → CCC1=NCC(F)=N1

Reactant (Å):
C 1.76 0.23 -1.85
C 1.58 0.54 -0.39
C 0.82 -0.19 0.40
N 0.22 -0.95 1.15
C -1.18 -0.89 1.52
C -2.06 0.15 0.87
N -1.85 1.08 0.07
F -3.31 -0.04 1.32
H 2.81 0.04 -2.07
H 1.19 -0.64 -2.15
H 1.45 1.07 -2.47
H 2.08 1.38 0.05
H -1.24 -0.76 2.60
H -1.61 -1.87 1.31
H -0.87 1.12 -0.19

Transition state (Å), 207 kJ/mol above it:
C 2.05 -0.89 -1.03
C 1.42 -0.38 0.25
C 0.10 -0.78 0.52
N -1.05 -0.80 0.67
C -2.12 0.19 0.58
C -1.45 1.52 0.20
N -0.30 1.81 -0.01
F -2.59 2.40 0.16
H 2.94 -0.30 -1.25
H 2.35 -1.93 -0.96
H 1.36 -0.78 -1.87
H 2.05 -0.40 1.13
H -2.84 -0.15 -0.16
H -2.62 0.24 1.55
H 0.92 0.74 0.11

Product (Å), at -130 kJ/mol:
C 1.91 -0.34 -1.20
C 1.52 -0.06 0.25
C 0.05 0.07 0.40
N -0.69 -0.72 1.08
C -2.05 -0.22 0.91
C -1.82 0.96 0.02
N -0.61 1.15 -0.29
F -2.80 1.73 -0.39
H 2.99 -0.38 -1.31
H 1.50 -1.29 -1.53
H 1.53 0.44 -1.86
H 1.86 -0.85 0.91
H -2.69 -0.96 0.45
H -2.49 0.07 1.87
H 1.98 0.88 0.57

Changing bonds at start, saddle and product (Å; atoms numbered as listed): N7–H15 1.02, 1.63, 2.74; C2–H15 2.52, 1.23, 1.09; C3–N7 2.98, 2.67, 1.44